Isomers, calculated energies in kcal/mol (gas phase, no zero-point energy; best shapes found)

C/C(Cl)=C(\Br)C(=S)Cl  0.0
CC1(Cl)SC(Cl)=C1Br  0.7 ± 0.6
C=C(Cl)/C(Br)=C(\S)Cl  5.7 ± 0.6
CC(Cl)(Cl)C(Br)=C=S  6.8 ± 0.6
C[C@@]1(Cl)C(=S)[C@@]1(Cl)Br  25.1 ± 0.6

---

COCC1C[S+]1C(C)(C)C  0.0
COC/C(C)=[S+]\C(C)(C)C  0.8 ± 0.7
COCC1C[S+]1CC(C)C  3.1 ± 0.7
COC/C=[S+]/CC(C)(C)C  5.0 ± 0.7

---

CO[C@@]1(O)COCC[C@@]1(N)O  0.0
COC(=O)COCCC(N)O  5.4 ± 0.8
CC[C@@](N)(O)[C@](O)(C=O)OC  5.9 ± 0.8

---

C/N=C(/C)CCC(C)N  0.0
C/N=C(/C)CCCCN  2.6 ± 0.6
C=C(CCCCN)NC  5.3 ± 0.6

---

C=C1CCSC(C)(F)C1=C  0.0
CC1(F)SCCC2=C1CC2  6.0 ± 0.7
C=C1[C@@](C)(F)S[C@@H]2C[C@]12C  7.5 ± 0.7
C=C1CCS[C@@]2(F)C[C@@]12C  12.9 ± 0.7
C=C(CC=S)/C(C)=C(\C)F  18.1 ± 0.7
C=C(CC=S)/C(C)=C(/C)F  19.1 ± 0.7

---

COC(C)CCC#N  0.0
CCC(C)(C#N)OC  2.0 ± 0.6
COC1(C)CCC1=N  21.6 ± 0.6
COC1(C)CC=C1N  25.5 ± 0.6

---

C=C1CSCN1  0.0
C=C(C=S)NC  7.3 ± 0.4
C/N=C(/C)C=S  12.2 ± 0.4
CNC1=CSC1  16.3 ± 0.4
C/N=C1\CC1S  33.3 ± 0.4
C=C1C(S)N1C  38.5 ± 0.4
CN[C@@]12C[C@@H]1S2  39.6 ± 0.4

---

F[C@@H]1NC(=S)[C@H](F)CO1  0.0
F[C@@H]1CO[C@@H](F)N=C1S  8.4 ± 0.6
OCC(F)C(=S)/N=C/F  19.6 ± 0.6
F/C=N/[C@@]1(S)OC[C@@H]1F  32.1 ± 0.6
OCC1(F)S/C1=N/CF  34.2 ± 0.6

---

C=C[C@@H]1CCCC[C@@]1(C)OC  0.0
C=C[C@@H]1[C@H](C)CC[C@@]1(C)OC  3.7 ± 0.5
C=CC(C=C)C(C)(CC)OC  22.1 ± 0.5

---

C=C=C(C)/C(C)=C\C  0.0
C=C=C(C)C(C)C=C  3.1 ± 0.3
C=CC1(C)C(C)=C1C  15.4 ± 0.3